Computed reactions and their energies (electronic energies, gas phase; reactants and products apart; closed-shell steps only; ±0.03 eV)

C=C(O)[CH:1]([F:2])[NH:3]C>>C=C(O)/[CH:1]=[N:3]/C.[FH:2]
broken C1-F2, N3-H4; formed F2-H4
ΔE +0.25 eV

CN[CH:2](C(O)=[CH2:1])[F:3]>>CN/[CH:2]=C(\O)[CH2:1][F:3]
broken C2-F3; formed C1-F3
ΔE +0.25 eV

C[NH:3]C(F)[C:2](O)=[CH2:1]>>C[N:3]1[C@@H](F)[C@@:2]1(O)[CH3:1]
broken N3-H4; formed C1-H4, C2-N3
ΔE +0.65 eV

C=[C:1](O)[CH:2](F)[NH:3]C>>C/[N:3]=[CH:2]/F.C=[CH:1]O
broken C1-C2, N3-H4; formed C1-H4
ΔE +0.97 eV

C=[C:1]([OH:2])[CH:3](F)NC>>C=[C:1]=[O:2].CN[CH2:3]F
broken C1-C3, O2-H4; formed C3-H4
ΔE +0.79 eV

---

C=C(F)[CH:1](C(CN)=[CH2:4])[CH2:2][CH3:3]>>C=C(F)/[CH:1]=C(/CN)[CH3:4].[CH2:2]=[CH2:3]
broken C1-C2, C3-H5; formed C4-H5
ΔE +0.98 eV

CCC([C:2](F)=[CH2:1])[C:3](CN)=[CH2:4]>>CC[C@H]1[C@:2]2(F)[CH2:1][CH2:4][C@:3]12CN
formed C1-C4, C2-C3
ΔE +0.55 eV

CC[CH:3](C(CN)=[CH2:4])[C:2](F)=[CH2:1]>>CC[C:3]1=C(CN)[CH2:4][CH2:1][CH:2]1F
broken C3-H5; formed C1-C4, C2-H5
ΔE -0.90 eV

CC[CH:3](C(CN)=[CH2:4])[C:2](F)=[CH2:1]>>CC/[CH:3]=C(\CN)[CH3:4].F[C:2]#[CH:1]
broken C1-H5, C2-C3; formed C4-H5
ΔE +2.44 eV

C=C(F)C(CC)[C:1](=C)[CH2:2][NH2:3]>>C=C(F)C(CC)[CH:1]=C.[CH2:2]=[NH:3]
broken C1-C2, N3-H4; formed C1-H4
ΔE +1.02 eV

CCC(C(CN)=[CH2:3])[C:2](F)=[CH2:1]>>CC[C@@H]1C(CN)=[CH:3][CH2:1][C@H:2]1F
broken C3-H4; formed C1-C3, C2-H4
ΔE -0.82 eV

---

CC[N:1]1C[C:2]1(C#N)[OH:3]>>CC[NH:1]C[C:2](C#N)=[O:3]
broken N1-C2, O3-H4; formed N1-H4
ΔE -0.65 eV

CCN1[CH2:1][C:2]1(O)C#N>>CC/[N+]([CH2-:1])=[C:2](/O)C#N
broken C1-C2
ΔE +0.62 eV

C[CH2:1][N:2]1C(O)(C#N)[CH2:3]1>>C/[CH:1]=[N:2]/C(O)(C#N)[CH3:3]
broken C1-H4, N2-C3; formed C3-H4
ΔE -0.90 eV

OC1([C:2]#[N:3])CN1C[CH3:1]>>OC12CN1C[CH2:1][C:2]2=[NH:3]
broken C1-H4; formed C1-C2, N3-H4
ΔE -0.20 eV

---

CC(C)C/[C:1](=C\[OH:2])ON>>CC(C)C[CH:1](C=[O:2])ON
broken O2-H3; formed C1-H3
ΔE -0.43 eV

C[CH:1](C)[CH2:2]/C(=C\[OH:3])ON>>C[CH2:1]C.NOC(C=[O:3])=[CH2:2]
broken C1-C2, O3-H4; formed C1-H4
ΔE +0.49 eV

---

CC1(CBr)N=C[NH:1]/C1=C\[CH2:2][F:3]>>CC1(CBr)N=C[N:1]=C1C=[CH2:2].[FH:3]
broken N1-H4, C2-F3; formed F3-H4
ΔE +0.43 eV

FC/C=C1/[C:2](CBr)([CH3:1])N=C[NH:3]1>>FC/C=C1/[C:2](CBr)=NC=[N:3]1.[CH4:1]
broken C1-C2, N3-H4; formed C1-H4
ΔE +0.78 eV

---

CC(N)[SiH3:3].C[C:1]1(C)C(N)[O:2]1>>C[C@H](N)[SiH2:3][O:2][C@H](N)[CH:1](C)C
broken C1-O2, Si3-H4; formed C1-H4, O2-Si3
ΔE -2.75 eV

CC(N)[SiH3:4].C[C:1]1(C)[O:2][CH:3]1N>>CC(N)[SiH2:4][OH:2].C[C:1](C)=[CH:3]N
broken C1-O2, O2-C3, Si4-H5; formed O2-Si4, O2-H5
ΔE -2.08 eV

---

C/C=C(/C)[C:1](C=O)([NH2:2])[Cl:3]>>C/C=C(/C)[C:1](C=O)=[NH:2].[ClH:3]
broken C1-Cl3, N2-H4; formed Cl3-H4
ΔE +0.54 eV

C/C(=C/[CH3:1])[C:2](N)(C=O)[Cl:3]>>C/C(C=[CH2:1])=[C:2](\N)C=O.[ClH:3]
broken C1-H4, C2-Cl3; formed Cl3-H4
ΔE +0.34 eV

C/[C:2](=C/[CH3:1])C(N)(Cl)[CH:3]=[O:4]>>C[C@:2]1(C=[CH2:1])[C@@](N)(Cl)[CH2:3][O:4]1
broken C1-H5; formed C2-O4, C3-H5
ΔE +0.68 eV

C/C=[C:1](/[CH3:2])[C:3](N)(Cl)C=[O:4]>>CC=[C:1]=[CH2:2].N/[C:3](Cl)=C/[OH:4]
broken C1-C3, C2-H5; formed O4-H5
ΔE +1.98 eV

C/[CH:1]=C(\C(N)(Cl)[CH:3]=[O:4])[CH3:2]>>C[C@H:1]1C(=[CH2:2])[C@@](N)(Cl)[CH2:3][O:4]1
broken C2-H5; formed C1-O4, C3-H5
ΔE -0.03 eV

---

CS[C@]1([C@H:1]2[CH2:2][O:3]2)CO1>>CSC1([CH2:1][CH:2]=[O:3])CO1
broken C1-O3, C2-H4; formed C1-H4
ΔE -0.89 eV

---

CCC[NH:1][C:2](C)(C)[N:3]=C=O>>CCC[N:1]=[C:2](C)C.O=C=[NH:3]
broken N1-H4, C2-N3; formed N3-H4
ΔE +0.61 eV

CC[CH2:1]NC(C)(C)N=[C:2]=O>>CC/[CH:1]=[NH+]/C(C)(C)/N=[CH:2]/[O-]
broken C1-H3; formed C2-H3
ΔE +1.95 eV

CCCN[C:1](C)(N=[C:3]=O)[CH3:2]>>CCCN/[C:1](C)=N/[C:3](=O)[CH3:2]
broken C1-C2; formed C2-C3
ΔE -0.17 eV

CC[CH2:1]NC(C)(C)[N:2]=[C:3]=O>>CC[CH:1]1NC(C)(C)[NH:2][C:3]1=O
broken C1-H4; formed C1-C3, N2-H4
ΔE -0.56 eV

---

C=C1CNC([N:1](C)[OH:2])C1>>C=C1CNC([NH+:1](C)[O-:2])C1
broken O2-H3; formed N1-H3
ΔE +0.60 eV

C=C1CN[CH:1]([N:2](C)O)[CH2:3]1>>C=C1CN[CH:1]=[CH:3]1.C[NH:2]O
broken C1-N2, C3-H4; formed N2-H4
ΔE +0.74 eV

C=C1CNC([N:1]([CH3:2])[OH:3])C1>>C=C1CNC([N:1]=[CH2:2])C1.[OH2:3]
broken N1-O3, C2-H4; formed O3-H4
ΔE -0.88 eV

C=C1CN[CH:1]([N:2](C)[OH:3])C1>>C=C1CN/[C:1](=[N:2]/C)C1.[OH2:3]
broken C1-H4, N2-O3; formed O3-H4
ΔE -1.43 eV

CN(C1C[C:2](=[CH2:1])CN1)[OH:3]>>CN1[C@H]2C[C@:2]([CH3:1])(CN2)[O:3]1
broken O3-H4; formed C1-H4, C2-O3
ΔE -0.41 eV

C=C1CN[CH:1]([N:2](C)[OH:3])C1>>C=C1CN[CH2:1]C1.C[N:2]=[O:3]
broken C1-N2, O3-H4; formed C1-H4
ΔE +1.19 eV

---

CCC1[S+:1]2[CH:2](C)[B-:3]2(C)[Si:4]1(C)Br>>CC[C@@H]1[S:1][B:3](C)[C@@H:2](C)[Si@:4]1(C)Br
broken S1-C2, B3-Si4; formed C2-Si4
ΔE -1.57 eV

CCC1[Si](C)(Br)[B-:4]2(C)[S+:1]1[CH:2]2[CH3:3]>>CC[C@H]1[Si@@](C)(Br)[B:4](C)[CH2:3][CH2:2][S:1]1
broken S1-B4, C2-B4, C3-H5; formed C2-H5, C3-B4
ΔE +0.09 eV

CCC1[Si](C)(Br)[B-:4]2(C)[S+:1]1[CH:2]2[CH3:3]>>CC[C@@H]([Si@@](C)(Br)[B:4](C)[CH:2]=[CH2:3])[SH:1]
broken S1-C2, S1-B4, C3-H5; formed S1-H5
ΔE +0.84 eV

CC[CH:1]1[S+]2C(C)[B-]2(C)[Si:2]1(Br)[CH3:3]>>CC[CH2:1][S+]1C(C)[B-]1(C)[Si:2](Br)=[CH2:3]
broken C1-Si2, C3-H4; formed C1-H4
ΔE +1.66 eV

---

CC([OH:1])[C:2]([SiH2]F)=[S:3]>>C[C@@H]1[O:1][C@:2]1([SiH2]F)[SH:3]
broken O1-H4; formed O1-C2, S3-H4
ΔE +0.65 eV

CC(O)[C:1](=[S:2])[SiH2:3]F>>C[C@H](O)[C@@H:1]1[S:2][Si@H:3]1F
broken Si3-H4; formed C1-H4, S2-Si3
ΔE -0.78 eV

CC(O)C(=[S:1])[SiH2:2]F>>CC(O)/C([SH:1])=[SiH:2]\F
broken Si2-H3; formed S1-H3
ΔE +1.05 eV

OC([CH3:1])[C:2]([SiH2]F)=[S:3]>>O[C@H]1[CH2:1][C@@:2]1([SiH2]F)[SH:3]
broken C1-H4; formed C1-C2, S3-H4
ΔE +0.44 eV

F[SiH2]C(=S)[CH:2]([CH3:1])[OH:3]>>F[SiH2]C(=S)[CH:2]=[CH2:1].[OH2:3]
broken C1-H4, C2-O3; formed O3-H4
ΔE +0.55 eV